Loss of methanethiol, calculated barrier and reaction energy (gas phase, electronic energies; products apart; closed-shell steps only; machine-learned potential)

barrier, reaction energy in kcal/mol
- CS[C@H](O)[C@@]1(F)[C@H]2ON21 → CS.O=C[C@@]1(F)[C@H]2ON21: 49.7 ± 0.6, +20.9 ± 0.6
- C=NC/C=C(\O)SC → C=NCC=C=O.CS: 50.1 ± 0.6, +20.3 ± 0.6
- CS[C@H](O)C(=O)[C@H](F)Br → CS.O=CC(=O)C(F)Br: 51.5 ± 0.6, +19.4 ± 0.6
- C=C[C@H](C)[C@](C)(CO)SC → C=CC(C)C(=C)CO.CS: 74.3 ± 2.1, +25.2 ± 0.7
- COC(=N)CC(C)SC → C=CCC(=N)OC.CS: 75.2 ± 0.7, +24.4 ± 0.6
- CC#CCCC(O)(CF)CS → CC#CCCC(=O)CF.CS: 89.7 ± 0.8, +13.1 ± 0.8